Easiest reactions found, calculated (electronic energies, gas phase; products apart; closed-shell steps only; from a machine-learned potential)

{
 "reactant": "CC(C)[C@@H]1CC[C@@H]1C",
 "reactions_kj_mol": [
  {
   "product": "C/C=C\\C(C)C.C=C",
   "reaction_energy": 96,
   "barrier": 288,
   "error": 8,
   "type": "retro-[2+2] cycloaddition"
  },
  {
   "product": "C=C(C(C)C)C(C)C",
   "reaction_energy": -15,
   "barrier": 349,
   "error": 8
  }
 ]
}